Computed reactions, easiest found (gas phase, no zero-point energy; reactants and products apart; machine-learned potential, ±3 kJ/mol)

reaction, barrier, reaction energy (kJ/mol)
CC1=C(N)S1.CCOC(=O)O >> CC1SC1=N.CCOC(=O)O  -26  -107
CC1=C(N)S1.CCOC(=O)O >> CCOC(=O)O[C@]1(N)S[C@H]1C  -2  -176